Isomers by computed energy, kJ/mol (gas phase, no zero-point energy; best shapes found; from a machine-learned potential, ±2 kJ/mol)

C/C(CBr)=C(\C)C(C)[SiH3] < C=C(C)[C@](C)(Br)[C@H](C)[SiH3] < C[C@H]([SiH3])[C@]1(Br)CC1(C)C
0, 5, 34

CN(/C=C1\CCCS1)CO < CC/C=C(\C=N\CO)SC < C=C/C(=C\N(C)CO)SC < CSC1=CCC1N(C)CO
0, 35, 68, 102

BC(=N)/C=C(\C)N < BC(N)=C=C(C)N < BC([NH3+])=C=C(C)[NH-] < B/C([NH3+])=[C-]/C(=C)N
0, 54, 202, 236

C=N/C=C(/C)CCC < C[C@H]1C[C@]12CCNC2 < C=NCC/C(C)=C\C < C=NC[C@]1(C)C[C@@H]1C
0, 6, 17, 46